Calculated reactions, lowest barriers found (gas phase, electronic energies; products apart; closed-shell steps only; machine-learned potential)

O=C1SC(=S)C1[SiH3]
* O=C=C[SiH3].S=C=S, activation energy 1.58 ± 0.02 eV   ΔE = 0.22 ± 0.02 eV  (retro-[2+2] cycloaddition)
* O=C=CC(=S)S[SiH3], activation energy 1.59 ± 0.02 eV   ΔE = -0.15 ± 0.02 eV
* O=C=S.[SiH3]C=C=S, activation energy 1.72 ± 0.02 eV   ΔE = 0.20 ± 0.02 eV  (retro-[2+2] cycloaddition)
* O=C=C([SiH3])C(=S)S, activation energy 2.14 ± 0.02 eV   ΔE = 0.20 ± 0.02 eV
C=C(O)C(=N)OC(O)O
* C=C(O)C(N)=O.O=CO, activation energy 0.63 ± 0.03 eV   ΔE = -0.54 ± 0.03 eV  (loss of formic acid)
* C=C(O)C(=N)OC=O.O, activation energy 2.17 ± 0.03 eV   ΔE = 0.54 ± 0.03 eV  (loss of water)
Br[C@@H]1CO[C@H]2CCN12
* BrC1COC=N1.C=C, activation energy 2.51 ± 0.09 eV   ΔE = 0.24 ± 0.02 eV  (retro-[2+2] cycloaddition)
* OCC(Br)N1C=CC1, activation energy 2.78 ± 0.03 eV   ΔE = 0.68 ± 0.02 eV
* C=COCC(Br)N=C, activation energy 2.97 ± 0.09 eV   ΔE = 0.35 ± 0.02 eV
* C=C(Br)N1CCC1O, activation energy 3.72 ± 0.03 eV   ΔE = 0.12 ± 0.02 eV